Computed reactions, easiest found (gas phase, electronic energies; reactants and products apart; closed-shell steps only; machine-learned potential)

FC1(Cl)C=C1.N=CCC(=N)F
* N=CC[C@@](F)(Cl)N[C@H]1C=C1F, Ea = 34 ± 1 kcal/mol, reaction energy -2 ± 1 kcal/mol
* N=CCC(=N)[C@@H]1[C@H](F)[C@]1(F)Cl, Ea = 59 ± 1 kcal/mol, reaction energy -26 ± 1 kcal/mol


COC(=O)OC(C)O
* C=CO.COC(=O)O, Ea = 46 ± 1 kcal/mol, reaction energy 23 ± 1 kcal/mol
* CC=O.COC(=O)O, Ea = 47 ± 1 kcal/mol, reaction energy 14 ± 1 kcal/mol
* C.COC(=O)OC=O, Ea = 93 ± 1 kcal/mol, reaction energy 16 ± 1 kcal/mol


C/C=C(/CN)N1[SiH2]N1C
* C=C/C(CN)=N\N(C)[SiH3], Ea = 43 ± 1 kcal/mol, reaction energy -6 ± 1 kcal/mol


C=COC(=C)C#CC=O
* C=C=C=CC=O.C=C=O, Ea = 56 ± 1 kcal/mol, reaction energy 9 ± 1 kcal/mol
* C=COC1=C=C=COC1, Ea = 60 ± 1 kcal/mol, reaction energy 50 ± 1 kcal/mol
* O=CC1=C=C2CCC1O2, Ea = 71 ± 2 kcal/mol, reaction energy 39 ± 1 kcal/mol
* C=COC1=CC1=C=CO, Ea = 77 ± 1 kcal/mol, reaction energy 42 ± 1 kcal/mol


N#C[C@@]1(O)OC[C@H]1Br
* N#CC(=O)C(Br)CO, Ea = 42 ± 1 kcal/mol, reaction energy -13 ± 1 kcal/mol
* C=CBr.N#CC(=O)O, Ea = 61 ± 1 kcal/mol, reaction energy -5 ± 1 kcal/mol
* N=C=C(O)C(Br)C=O, Ea = 81 ± 1 kcal/mol, reaction energy 12 ± 1 kcal/mol
* N#CC(=O)OCCBr, Ea = 81 ± 1 kcal/mol, reaction energy -22 ± 1 kcal/mol


CNC([SiH3])/C(F)=C/Br
* C=N.F/C(=C/[SiH3])CBr, Ea = 49 ± 1 kcal/mol, reaction energy 9 ± 1 kcal/mol